Easiest computed reactions found for Cc1ccc(C2=CC(=O)OC2=O)cc1, by partner (electronic energies, gas phase; relative to separate molecules; machine-learned potential, ±0.05 eV)

- formonitrile oxide → Cc1ccc([C@@]23C=NO[C@@H]2C(=O)OC3=O)cc1 (barrier 0.59 eV, reaction energy -1.44 eV)
- diazomethane → CC1=C[C@@H]2CN=N[C@]2(C2=CC(=O)OC2=O)C=C1 (barrier 0.86 eV, reaction energy -0.07 eV)
- pyrrole → CC1=C[C@@H]2C(=C3C(=O)OC(=O)[C@@H]3[C@@H]3C=CN[C@@H]32)C=C1 (barrier 1.39 eV, reaction energy 0.28 eV)
- hydrazoic acid → C[C@@]12C=CC(C3=CC(=O)OC3=O)=C[C@@H]1NN=N2 (barrier 1.56 eV, reaction energy 0.32 eV)
- hydrogen cyanide → CC1=C[C@@H]2C=N[C@@H]3C(=O)OC(=O)C3=C2C=C1 (barrier 1.62 eV, reaction energy 0.33 eV)